Lowest calculated barriers found (gas phase, electronic energies; products apart; from a machine-learned potential)

reaction, reaction energy, barrier (kJ/mol)
CCN1CC1C#N>>C/C=N/CC=C=N,33 ± 2,207 ± 2
CCN1CC1C#N>>C/C=N\CC=C=N,45 ± 2,215 ± 2
CCN1CC1C#N>>C/C=N/CCC#N,-86 ± 2,255 ± 9
CCN1CC1C#N>>C[C@@H]1N[C][C@H]2CN12,124 ± 2,326 ± 2
CCN1CC1C#N>>C=C.N#CC1CN1,98 ± 2,332 ± 2
CCN1CC1C#N>>C[C@@H]1N[C][C@@H]2CN21,130 ± 2,333 ± 2
CCN1CC1C#N>>N=C1CCN2CC12,-4 ± 2,412 ± 2